Computed reactions and their energies (gas phase, no zero-point energy; reactants and products apart; closed-shell steps only)

reactant: C=C=C=NSN.NCCC(N)=O
product: C=CC#N.N=C(O)CCN.N=S
reaction energy: 54 ± 9 kJ/mol

reactant: C=C=C=NSN.NCCC(N)=O
product: C=C=C=NSNC(N)(O)CCN
reaction energy: 16 ± 4 kJ/mol

reactant: C=C=C=NSN.NCCC(N)=O
product: CC(=C=NSN)OC(=N)CCN
reaction energy: -29 ± 4 kJ/mol

reactant: C=C=C=NSN.NCCC(N)=O
product: CC1=C(NC(=O)CCN)N1SN
reaction energy: 45 ± 4 kJ/mol

reactant: N#CC1(F)CS1.N=NCCO
product: N=NCCOC(=N)C1(F)CS1
reaction energy: -59 ± 3 kJ/mol

reactant: CC(C)[C@H](C)[C@H](Cl)CC=N
product: C/C(=C\CC=N)C(C)C.Cl
reaction energy: 71 ± 3 kJ/mol

reactant: CC(C)[C@H](C)[C@H](Cl)CC=N
product: C#N.CC(C)[C@H](C)[C@@H](C)Cl
reaction energy: 34 ± 3 kJ/mol

reactant: C[C@H](O)[C@]1(C(=N)O)NO1
product: C[C@H](O)[C@]1(C(N)=O)NO1
reaction energy: -58 ± 3 kJ/mol

reactant: C[C@H](O)[C@]1(C(=N)O)NO1
product: C[C@H](O)[C@@]12ON1[C@@]2(N)O
reaction energy: 131 ± 3 kJ/mol

reactant: C[C@H](O)[C@]1(C(=N)O)NO1
product: CC=O.N/C(O)=C1\NO1
reaction energy: 203 ± 3 kJ/mol

reactant: C[C@H](O)[C@]1(C(=N)O)NO1
product: C[C@H](O)[C@]1(C#N)NO1.O
reaction energy: 63 ± 3 kJ/mol

reactant: C[C@H](O)[C@]1(C(=N)O)NO1
product: C/C(O)=C(\NO)C(=N)O
reaction energy: -56 ± 3 kJ/mol